Substituent effects on [R]C=C with silane (addition), computed (gas phase, no zero-point energy; relative to separate molecules; lowest routes found; machine-learned potential)

R = chloromethyl: C=CCCl.[SiH4] → [SiH3]CCCCl

| R | barrier (kcal/mol) | reaction energy (kcal/mol) |
|---|---|---|
| cyclopropyl | 50.5 ± 0.4 | -29.4 ± 0.4 |
| tert-butyl | 51.0 ± 0.5 | -30.3 ± 0.5 |
| chloromethyl | 49.9 ± 0.4 | -31.7 ± 0.3 |
| methylthio | 48.8 ± 0.4 | -28.5 ± 0.3 |
| H | 51.1 ± 0.2 | -32.4 ± 0.2 |
| phenyl | 49.9 ± 0.7 | -28.4 ± 0.6 |
| allyl | 50.1 ± 0.4 | -30.6 ± 0.4 |